Addition, calculated (gas phase, no zero-point energy; relative to separate molecules; closed-shell steps only; ±0.8 kcal/mol)

reaction energy, barrier in kcal/mol
CNC.FC(F)CN=C=S → C[NH+](C)/C([S-])=N/CC(F)F: -7.0, 5.2
CS.S=C=NCc1ccccc1 → CS/C(S)=N\Cc1ccccc1: -4.6, 31.2
CC(=O)NCN=C=S.c1c[nH]cn1 → CC(=O)N/C=N/C(=S)C1CN=CN1: -0.2, 41.3
NC(=O)CN=C=S.c1cc[nH]c1 → NC(=O)/C=N\C(=S)C1CC=CN1: +14.2, 41.6
CC#CCN=C=S.O=CO → C=C=C(CN=C=S)OCO: +9.2, 54.1
C=C(C)/N=C/Br.N[C@@H]1C[C@]1(N)S → C[C@H](CS[C@@]1(N)C[C@H]1N)/N=C/Br: -21.1, 61.9